Lowest calculated barriers found (gas phase, electronic energies; relative to separate molecules; ±3 kJ/mol)

# CCBNN.COSC#N
- CCB(/N=C/SOC)NN: ΔE = -146 kJ/mol; barrier 120 kJ/mol  (addition)
- CCBNNC(=N)SOC: ΔE = -74 kJ/mol; barrier 187 kJ/mol  (addition)
- CC/C(=N\BNN)SOC: ΔE = -129 kJ/mol; barrier 201 kJ/mol